Calculated relative energies of isomers, kJ/mol (gas phase, electronic energies; best shapes found; from a machine-learned potential)

CC(CS)C(=O)Cl < CO[C@H](Cl)[C@H]1CS1 < CO/C(Cl)=C/CS < C=CC(S)(Cl)OC < CO/C=C(\Cl)CS < C/[O+]=C(\Cl)CC[S-]
0, 108 ± 2, 132 ± 2, 135 ± 2, 136 ± 2, 312 ± 9

---

C=N[C@]1(F)NC[C@@H]1CCO < C=NC1(F)CCCON1C < CN1OCC[C@H]2CN[C@]21F < C=CCCON(C)C(=N)F < CNOCCC1CN=C1F
0, 69 ± 3, 89 ± 3, 112 ± 3, 165 ± 3

---

C/N=C1/OS1 < O=S=C1CN1 < C1NC12OS2 < [S-]OC1=[NH+]C1
0, 39 ± 1, 82 ± 1, 154 ± 1

---

C/C(=C/O)CSCP < CC1(COCP)CS1 < C/C(=C/OCP)CS
0, 46 ± 2, 50 ± 2

---

CO/C=C/N=C(/C)SN < CO[C@H]1C=N[C@@]1(C)SN < COC1CN2S(=N)C12C
0, 47 ± 3, 179 ± 3

---

CC(=O)N1CCCC1O < O=CCN1CCCC1O < CCCN(C=O)C1CO1 < O[C@H]1CCCN1[C@@H]1CO1 < O=CCCCNC1CO1
0, 122 ± 3, 171 ± 3, 202 ± 3, 222 ± 3

---

CCC1C(N)=NCN1C < C=NC(N)/C(CC)=N/C ≈ C=N/C(N)=C(/CC)NC
0, 94 ± 3, 94 ± 3

---

C=C1CS[C@H](Cl)[C@@H]1[C@H](C)N < C=C(CSCCl)CC(C)=N < C=C(/C=C(\C)N)CSCCl < C=C(N)/C=C(\C)CSCCl
0, 31 ± 3, 39 ± 3, 40 ± 3

---

CN(N)C#CN=C=O < C[N+](=N)C#C/N=C/[O-] < C=[N+](N)C#C/N=C/[O-]
0, 86 ± 2, 126 ± 2

---

C/C=C(\CC(=N)CO)C(C)=N < C/C=C1\CC(CO)NN=C1C < C/C=C(\CCCO)[C-](C)[N+]#N
0, 27 ± 3, 109 ± 3